Calculated relative energies of isomers, kcal/mol (electronic energies, gas phase; best shapes found; ±0.6 kcal/mol)

isomer,energy
CC1(C#CCl)N=CCS1,0
CC1=C=C(Cl)SCC=N1,4
C/C(C#CCl)=N/CC=S,17
C=C(C#CCl)/N=C\CS,20

isomer,energy
C[C@@H]1C[SiH2]O[C@](C)(CO)C1,0
C/C(=C\O)CC(C)C[SiH2]O,9
C/C(=C\C(C)C[SiH2]O)CO,13
C=C(CO)CC(C)C[SiH2]O,14
C/C=C/C(C)(CO)O[SiH2]C,17
C=C(C)CC(C)(CO)O[SiH3],29

isomer,energy
C/C=C(\SN)N(C)CO,0
CCN1[C@@H](C)[C@@]1(O)SN,6
CC/C(SN)=[N+](/[O-])CC,22
C/C=C(\SN)N(O)CC,31

isomer,energy
CCC(=O)C1(C)CS1,0
C=C(CS)C(=O)CC,5
C=C1CSC1(O)CC,13